Isomers by computed energy, eV (gas phase, no zero-point energy; best shapes found; ±0.03 eV)

C=CCC(CCF)N=C=O < C=CC[C@H]1NC(=O)[C@@H]1CF < C=CC[C@H]1N=C(O)[C@@H]1CF < C=CCC(N)C(=C=O)CF < C=CC/C=[NH+]/C([O-])=C/CF
0.00, 0.32, 1.02, 1.07, 1.65

---

CC(=O)C[C@H]1C(=O)N[C@@H]1C(C)C < CC(=O)CCC(=O)/N=C/C(C)C < CC(=O)CCC(=O)/N=C\C(C)C < CC(=O)CC(C=O)C(=N)C(C)C
0.00, 0.11, 0.13, 0.46

---

O=C1NCC1Cc1ccccc1 < O=CN1CC1Cc1ccccc1 < O=C1NCC12CC21C=CCC=C1 < C=[NH+]/C([O-])=C\Cc1ccccc1 < O=C1[C@H]2CN1[C@@]1(C=CC=CC1)C2
0.00, 0.86, 1.70, 1.74, 2.21

---

O=C1NC(CC(F)(F)F)CO1 < N[C@@H]1COC(=O)[C@@H]1C(F)(F)F < O=C=NC(CO)CC(F)(F)F < O=C1N[C@H](CO)[C@H]1C(F)(F)F < OC[C@H]1N=C(O)[C@@H]1C(F)(F)F < O=CN1[C@H](CO)[C@H]1C(F)(F)F < O[C@]12N[C@H](CO1)[C@H]2C(F)(F)F
0.00, 0.56, 0.70, 1.06, 1.66, 1.92, 2.19